Lowest calculated barriers found (gas phase, electronic energies; relative to separate molecules; products apart, ions in contact; closed-shell steps only; from a machine-learned potential)

C=CC(=C)C.OCCCF
* CC(C)=CCOCCCF, Ea = 51.0 ± 0.7 kcal/mol, reaction energy -12.5 ± 0.7 kcal/mol
* C=C(C)C(C)OCCCF, Ea = 53.5 ± 0.7 kcal/mol, reaction energy -13.3 ± 0.7 kcal/mol
* CC(C)=CCC(F)CCO, Ea = 55.6 ± 2.1 kcal/mol, reaction energy -24.8 ± 0.7 kcal/mol
* C=CC(C)(C)C(F)CCO, Ea = 56.5 ± 2.1 kcal/mol, reaction energy -22.5 ± 0.7 kcal/mol
* C=CC(C)COCCCF, Ea = 59.3 ± 0.7 kcal/mol, reaction energy -9.5 ± 0.7 kcal/mol

* * *

BO.CC(=O)CCC(=O)OC(C)=O
* CC(=O)CCC(=O)OC(C)OBO, Ea = 15.3 ± 0.9 kcal/mol, reaction energy -44.1 ± 0.9 kcal/mol
* CC(=O)CCC(=O)OBO.CC=O, Ea = 21.9 ± 0.9 kcal/mol, reaction energy -27.8 ± 0.9 kcal/mol
* BOC(C)(O)CCC(=O)OC(C)=O, Ea = 48.7 ± 0.9 kcal/mol, reaction energy -4.0 ± 0.9 kcal/mol

* * *

CC(=O)OC(=O)CF.CN(C)C
* CN(C)C(=O)CF.COC(C)=O, Ea = 61.0 ± 0.8 kcal/mol, reaction energy -12.2 ± 0.8 kcal/mol
* CC(=O)OC(O)(CF)CN(C)C, Ea = 96.2 ± 0.9 kcal/mol, reaction energy -14.0 ± 0.8 kcal/mol
* CN(C)CC(C)(O)OC(=O)CF, Ea = 96.2 ± 0.8 kcal/mol, reaction energy -12.0 ± 0.8 kcal/mol

* * *

C=CN(C)C.NCCF
* CC(NCCF)N(C)C, Ea = 49.6 ± 0.6 kcal/mol, reaction energy -14.4 ± 0.6 kcal/mol
* C=C[N+](C)(C)CCN.[F-], Ea = 65.9 ± 0.7 kcal/mol, reaction energy 22.2 ± 0.6 kcal/mol
* C[C@H]([C@H](F)CN)N(C)C, Ea = 72.4 ± 0.7 kcal/mol, reaction energy -20.9 ± 0.6 kcal/mol
* C=CNC.CC(F)CN, Ea = 103.8 ± 2.1 kcal/mol, reaction energy -9.7 ± 0.6 kcal/mol

* * *

CC1(O)CN2SN21
* CC1(O)CN=S=N1, Ea = 27.4 ± 2.2 kcal/mol, reaction energy -41.3 ± 0.5 kcal/mol
* CC1(O)CN=[N+]1[S-], Ea = 28.4 ± 2.1 kcal/mol, reaction energy -19.5 ± 0.5 kcal/mol
* CC1(O)C[N+]([S-])=N1, Ea = 29.1 ± 2.1 kcal/mol, reaction energy -17.2 ± 0.5 kcal/mol
* C=C(C)O.N1=NS1, Ea = 46.9 ± 2.1 kcal/mol, reaction energy -1.5 ± 0.5 kcal/mol
* C=C(C)O.N#S#N, Ea = 59.7 ± 0.5 kcal/mol, reaction energy 55.7 ± 0.5 kcal/mol
* CC(=O)N1SN1C, Ea = 80.3 ± 0.5 kcal/mol, reaction energy -12.4 ± 0.5 kcal/mol

* * *

CC(=O)OC(=O)CCO.O=CO
* CC(=O)OC(O)(CCO)OC=O, Ea = 11.2 ± 0.5 kcal/mol, reaction energy -2.8 ± 0.5 kcal/mol
* CC(=O)O/C(=C/CO)OC(O)O, Ea = 39.9 ± 0.5 kcal/mol, reaction energy 18.5 ± 0.5 kcal/mol
* C=C(OC(=O)CCO)OC(O)O, Ea = 46.7 ± 0.5 kcal/mol, reaction energy 21.1 ± 0.5 kcal/mol

* * *

C=[O+][O-].FCC1CC1
* OOCC1(CF)CC1, Ea = 18.0 ± 0.6 kcal/mol, reaction energy -54.0 ± 0.6 kcal/mol
* C=O.FCC1CCO1, Ea = 23.4 ± 0.6 kcal/mol, reaction energy -86.5 ± 0.6 kcal/mol
* C=O.O[C@H]1C[C@@H]1CF, Ea = 24.3 ± 0.6 kcal/mol, reaction energy -88.8 ± 0.6 kcal/mol
* OOCC(F)C1CC1, Ea = 26.2 ± 0.6 kcal/mol, reaction energy -53.4 ± 0.6 kcal/mol

* * *

C=C(C)CC(=O)OC(C)=O.O=CO
* CC(=O)OC(=O)CC(C)(C)OC=O, Ea = 31.9 ± 0.5 kcal/mol, reaction energy -16.8 ± 0.5 kcal/mol
* C=C(C)/C=C(/OC(C)=O)OC(O)O, Ea = 40.8 ± 0.5 kcal/mol, reaction energy 16.8 ± 0.5 kcal/mol
* CC(=O)OC(=O)CC(C)COC=O, Ea = 54.6 ± 0.5 kcal/mol, reaction energy -15.3 ± 0.5 kcal/mol

* * *

FB(F)F.NC(=O)CF
* [NH2+]=C(O)C(F)[B-](F)(F)F, Ea = 68.3 ± 0.6 kcal/mol, reaction energy 10.3 ± 0.6 kcal/mol

* * *

CC(=O)OC(=O)CC1CO1.Nc1ccccc1
* CC(=O)O[C@](O)(C[C@@H]1CO1)[C@H]1C=CC=CC1=N, Ea = 32.5 ± 1.2 kcal/mol, reaction energy 17.8 ± 1.2 kcal/mol

* * *

NC1=CCC2(C1)NCCS2
* NC1=CC/C(=N/CCS)C1, Ea = 40.4 ± 0.7 kcal/mol, reaction energy 10.3 ± 0.7 kcal/mol
* C=C(N)[C@H]1C[C@@]12NCCS2, Ea = 69.5 ± 2.1 kcal/mol, reaction energy 25.4 ± 0.7 kcal/mol
* C=CC(N)CC1=NCCS1, Ea = 69.8 ± 0.7 kcal/mol, reaction energy 9.5 ± 0.7 kcal/mol
* C=NC1(SC)CC=C(N)C1, Ea = 75.9 ± 0.7 kcal/mol, reaction energy 17.8 ± 0.7 kcal/mol
* C=CNC1(S)CC=C(N)C1, Ea = 81.4 ± 2.1 kcal/mol, reaction energy 16.1 ± 0.7 kcal/mol
* CC1(CC=C=N)NCCS1, Ea = 101.6 ± 0.7 kcal/mol, reaction energy 20.8 ± 0.7 kcal/mol

* * *

C/C=C/O/C(C)=C(/C)[SiH2]C
* C=C=C(C)[SiH2]C.CCC=O, Ea = 58.0 ± 0.7 kcal/mol, reaction energy 18.7 ± 0.7 kcal/mol
* C/[SiH]=C(/C)C(C)=O.C=CC, Ea = 62.2 ± 0.7 kcal/mol, reaction energy 18.8 ± 0.7 kcal/mol
* C/[SiH]=C(/C)[C@]1(C)OC[C@@H]1C, Ea = 62.5 ± 2.1 kcal/mol, reaction energy 20.9 ± 0.7 kcal/mol